Computed reactions and their energies (gas phase, electronic energies; reactants and products apart; closed-shell steps only; machine-learned potential)

Reactant: CC1(N)C(=S)CNCN1O
Product: C/C(N)=N/CNCC(O)=S
Reaction energy: -43 ± 1 kcal/mol

Reactant: CC1(N)C(=S)CNCN1O
Product: CC(=N)C(=S)CNCNO
Reaction energy: 11 ± 1 kcal/mol

Reactant: CC1(N)C(=S)CNCN1O
Product: CC1(N)C(S)=CNCN1O
Reaction energy: -4 ± 1 kcal/mol

Reactant: CC1(N)C(=S)CNCN1O
Product: CC1(N)N=CNCC1=S.O
Reaction energy: -33 ± 1 kcal/mol

Reactant: CC1(N)C(=S)CNCN1O
Product: C=C(S)C(C)(N)N(O)C=N
Reaction energy: 4 ± 1 kcal/mol

Reactant: CC1(N)C(=S)CNCN1O
Product: CC(=N)N(O)CNC[C]S
Reaction energy: 57 ± 1 kcal/mol

---

Reactant: CC(=O)C(C=O)/C=C/F
Product: C/C(O)=C(C=O)\C=C\F
Reaction energy: -6 ± 1 kcal/mol

Reactant: CC(=O)C(C=O)/C=C/F
Product: CC(=O)C(/C=C/F)=C/O
Reaction energy: -1 ± 1 kcal/mol

Reactant: CC(=O)C(C=O)/C=C/F
Product: C=C(O)C(C=O)/C=C/F
Reaction energy: 11 ± 1 kcal/mol

---

Reactant: C[C@@H]1C[C@H]2OC1=CC2=C=O
Product: C/C=C1\C=C2C(=O)CC2O1
Reaction energy: -31 ± 1 kcal/mol

Reactant: C[C@@H]1C[C@H]2OC1=CC2=C=O
Product: C[C@@H]1C[C@@]23O[C@@]12C=C3C=O
Reaction energy: 29 ± 1 kcal/mol

---

Reactant: O=CC(/C=C\[N+](=O)[O-])C(F)(F)F
Product: O=C/C(=C\C=[N+](\[O-])O)C(F)(F)F
Reaction energy: 3 ± 1 kcal/mol

Reactant: O=CC(/C=C\[N+](=O)[O-])C(F)(F)F
Product: O=[N+](O)[CH-]/C=C/C(F)(F)F.[C-]#[O+]
Reaction energy: 2 ± 1 kcal/mol

Reactant: O=CC(/C=C\[N+](=O)[O-])C(F)(F)F
Product: O=C[C@@H]([C@@H]1C=[N+]([O-])O1)C(F)(F)F
Reaction energy: 18 ± 1 kcal/mol

Reactant: O=CC(/C=C\[N+](=O)[O-])C(F)(F)F
Product: O=CC(/C=C\ON=O)C(F)(F)F
Reaction energy: -3 ± 1 kcal/mol

Reactant: O=CC(/C=C\[N+](=O)[O-])C(F)(F)F
Product: O=NO[C@@H]1OC=C[C@H]1C(F)(F)F
Reaction energy: -12 ± 1 kcal/mol

Reactant: O=CC(/C=C\[N+](=O)[O-])C(F)(F)F
Product: O=CC(C=C=[N+]([O-])O)C(F)(F)F
Reaction energy: 37 ± 1 kcal/mol

---

Reactant: CC(C)C1=NNO1
Product: CC(C)C(=O)N=N
Reaction energy: -37 ± 1 kcal/mol

Reactant: CC(C)C1=NNO1
Product: CC(C)C1=[NH+][N-]O1
Reaction energy: 21 ± 1 kcal/mol

Reactant: CC(C)C1=NNO1
Product: CC(C)C#[N+]N[O-]
Reaction energy: 44 ± 2 kcal/mol

---

Reactant: COCOCc1ccc(C#N)cc1.P
Product: COCOCc1ccc(C(=N)P)cc1
Reaction energy: -3 ± 1 kcal/mol

---

Reactant: COCOCF.O=CO
Product: COC(O)O.[CH]OCF
Reaction energy: 71 ± 1 kcal/mol

Reactant: COCOCF.O=CO
Product: COCOC.O=C(O)F
Reaction energy: -4 ± 1 kcal/mol

Reactant: COCOCF.O=CO
Product: OC(O)COCOCF
Reaction energy: -3 ± 1 kcal/mol

Reactant: COCOCF.O=CO
Product: COCO.O=COCF
Reaction energy: 4 ± 1 kcal/mol

---

Reactant: O=C(Br)Cc1ccc(Cl)cc1
Product: Br.O=C=Cc1ccc(Cl)cc1
Reaction energy: 27 ± 1 kcal/mol

Reactant: O=C(Br)Cc1ccc(Cl)cc1
Product: O=CC(Br)c1ccc(Cl)cc1
Reaction energy: 12 ± 1 kcal/mol

Reactant: O=C(Br)Cc1ccc(Cl)cc1
Product: O=C(Br)/C=C1/C=CC(Cl)=CC1
Reaction energy: 25 ± 1 kcal/mol